Easiest reactions found, calculated (gas phase, no zero-point energy; reactants and products apart; closed-shell steps only; machine-learned potential)

NN1CCNC1=O
* NN1CCN=C1O, barrier 242 ± 2 kJ/mol, reaction energy 76 ± 2 kJ/mol
* OC12NCCN1N2, barrier 283 ± 2 kJ/mol, reaction energy 147 ± 2 kJ/mol
* [NH3+]N1[CH-]CNC1=O, barrier 303 ± 2 kJ/mol, reaction energy 297 ± 2 kJ/mol
* NNCCN=C=O, barrier 343 ± 2 kJ/mol, reaction energy 86 ± 2 kJ/mol
* N=NCCN[C]O, barrier 409 ± 2 kJ/mol, reaction energy 250 ± 2 kJ/mol
* C=NC(=O)N(C)N, barrier 515 ± 2 kJ/mol, reaction energy 96 ± 2 kJ/mol
C=C=C(N)NN.O=C=NN=S
* C=C(/C(N)=[NH+]/N)N([S-])N=C=O, barrier -2 ± 3 kJ/mol, reaction energy -171 ± 3 kJ/mol
N#CC(=C=O)C#C[C@]12C[C@H]1C2
* C=CCC#CC1=C(C#N)C1=O, barrier 164 ± 3 kJ/mol, reaction energy 0 ± 3 kJ/mol
* N#CC(=C=C=C1C=CC1)C=O, barrier 307 ± 5 kJ/mol, reaction energy -52 ± 3 kJ/mol
* N#CC(=C=O)C=C=C1C=CC1, barrier 341 ± 3 kJ/mol, reaction energy -67 ± 3 kJ/mol
CNN[C@@H](C=O)S[C@@H](C)Cl
* CC(=S)Cl.CNN/C=C\O, barrier 170 ± 3 kJ/mol, reaction energy 91 ± 3 kJ/mol
* CNN/C(=C\O)SC(C)Cl, barrier 184 ± 3 kJ/mol, reaction energy 1 ± 3 kJ/mol
* CNN/C(=C/O)SC(C)Cl, barrier 284 ± 3 kJ/mol, reaction energy 22 ± 3 kJ/mol
* CN[C@@H](C=O)NS[C@@H](C)Cl, barrier 291 ± 3 kJ/mol, reaction energy -53 ± 3 kJ/mol